Addition, calculated (gas phase, no zero-point energy; relative to separate molecules; closed-shell steps only; ±0.8 kcal/mol)

barrier in kcal/mol
C=CC(=O)N=C.OCC1=CNC1 | C=C[C@H](N=C)O[C@@H]1NC=C1CO | 55.0
C/C=N\CC#N.O=CC1=CC1=O | C[C@H](/N=C/C#N)[C@@]1(O)C=C1C=O | 41.5
CN/C=C(/N)F.N=C(P)CPCl | CN[C@H](C(=N)F)[C@@](N)(P)CPCl | 20.7
COP.N#CC(=O)SN1NO1 | COPOC(C#N)SN1NO1 | 37.9
CC1=CC1=S.NC=C=CN | CC1=C([S-])C1/C(C=[NH2+])=C/N | 7.2
CC/C=C\Cl.CNP1NN1 | CCC(CCl)N(C)P1NN1 | 77.3